Easiest reactions found, calculated (gas phase, electronic energies; relative to separate molecules; products apart, ions in contact; closed-shell steps only)

product, barrier, reaction energy (kcal/mol)

COc1ccc([SiH2]Cl)cc1.F
COc1ccc([SiH2]F)cc1.Cl	26.0 ± 0.8	-8.0 ± 0.8
COC1=CC=C([SiH2]Cl)CC1F	63.0 ± 0.8	17.1 ± 0.8  (addition)

* * *

N#CC[SiH2]Cl.[SiH4]
N#CC[SiH3].[SiH3]Cl	45.4 ± 0.4	0.9 ± 0.4
[SiH3]/N=C/C[SiH2]Cl	52.0 ± 0.4	-20.7 ± 0.4  (addition)
Cl.N#CC[SiH2][SiH3]	58.4 ± 0.4	22.7 ± 0.4
N#CC[SiH]([SiH3])Cl.[H][H]	66.0 ± 0.4	3.6 ± 0.4
N#CC([SiH3])[SiH2]Cl.[H][H]	72.7 ± 0.4	3.0 ± 0.4

* * *

CCC(COC)/C(C)=N\C
C=C.CN/C(C)=C/COC	63.9 ± 0.7	28.9 ± 0.7  (loss of ethylene)

* * *

C=CC(=C)C.Fc1ccc([SiH2]Cl)cc1
CC1=CC[C@@H]2C(F)=CC=C([SiH2]Cl)[C@@H]2C1	35.7 ± 1.0	-12.7 ± 1.0  ([4+2] cycloaddition)
C=C[C@@]1(C)C[C@H]2C=C(F)[C@@H]1C=C2[SiH2]Cl	36.5 ± 1.0	4.7 ± 1.0  ([4+2] cycloaddition)
CC(C)=CC[SiH](Cl)c1ccc(F)cc1	48.5 ± 1.0	-34.4 ± 1.0  (addition)
C=CC(=C)CC1([SiH2]Cl)C=CC(F)=CC1	54.5 ± 1.1	14.2 ± 1.0  (addition)

* * *

C=CO.CC[SiH2]Cl
C=CO[SiH2]CC.Cl	23.5 ± 0.5	2.8 ± 0.5
C=CO[SiH](Cl)CC.[H][H]	38.1 ± 0.5	-20.8 ± 0.5
CC[SiH2]CC(O)Cl	39.4 ± 0.5	5.2 ± 0.5
CC[SiH](Cl)CCO	42.7 ± 0.5	-29.7 ± 0.5  (addition)
CC[Si@@H](Cl)[C@H](C)O	52.1 ± 0.5	-26.7 ± 0.5  (addition)

* * *

CS.O=[N+]([O-])[SiH2]Cl
CS[SiH2]Cl.O=NO	11.4 ± 0.5	-16.2 ± 0.5
CSON(O)[SiH2]Cl	34.8 ± 2.1	7.7 ± 0.5  (addition)
CO[N+](=O)[SiH2]Cl.[SH-]	63.1 ± 2.1	48.6 ± 2.1  (substitution at carbon)
CON=O.S[SiH2]Cl	73.9 ± 0.5	-9.2 ± 0.5

* * *

C/C(N)=N/CCO
CC1(N)NCCO1	45.9 ± 0.5	0.8 ± 0.5
C=NC(C)N.C=O	64.0 ± 0.5	34.9 ± 0.5  (loss of formaldehyde)
CC(=N)/N=C/CO.[H][H]	64.5 ± 0.5	36.0 ± 0.5  (loss of hydrogen)
CC(=N)N1CC1.O	72.1 ± 0.5	30.2 ± 0.5  (loss of water)
C=C/N=C(/C)N.O	72.3 ± 0.5	11.6 ± 0.5  (loss of water)
C=NC(C)=N.CO	73.3 ± 0.5	32.3 ± 0.5  (loss of methanol)
C=C=NCCO.N	91.8 ± 0.5	36.6 ± 0.5  (loss of ammonia)

* * *

NCC1(CC=O)OCO1
OC1CC2(CN1)OCO2	34.4 ± 0.6	-5.3 ± 0.6
C=O.NCC(=O)CC=O	42.3 ± 0.6	-0.6 ± 0.7  (retro-[2+2] cycloaddition)
NCC1(/C=C/O)OCO1	66.8 ± 0.6	7.5 ± 0.6  ([1,3] hydrogen shift)